Loss of water, calculated barrier (electronic energies, gas phase; closed-shell steps only; from a machine-learned potential, ±3 kJ/mol)

barrier in kJ/mol
CC/C(N)=C(/C)CC(O)=S | CC/C(N)=C(/C)C=C=S.O | 355
C[C@H](N)[C@](O)(Cl)[C@@H](N)CN | C/C(N)=C(/Cl)C(N)CN.O | 377
CC(CCl)N(C)O | C=NC(C)CCl.O | 243
CC1=CCN(O)C1=N | CC1=CC=NC1=N.O | 284
CCSC(F)N(C)O | CCS/C(F)=N\C.O | 270
CCC(N)(O)C(=N)C(=O)O | CCC1(N)OC(=O)C1=N.O | 246
O[C@H](N[C@H]([SiH3])Cl)P[SiH3] | O.[SiH3]P/C=N/C([SiH3])Cl | 255
CC[C@H](O)[C@@H](C)CC(C)=N | C/C=C/C(C)CC(C)=N.O | 323
CC[C@](N)(O)C[C@@H](Br)C(N)N | CCC(=N)CC(Br)C(N)N.O | 228
CN(C)C1(O)CCOC1 | CN(C)C1=COCC1.O | 211